Computed reactions, easiest found (electronic energies, gas phase; products apart; closed-shell steps only)

{"reactant": "C/N=N/C[SiH3]", "reactions_kcal_mol": [{"product": "[CH2-]/[N+]([SiH3])=N/C", "barrier": 33.5, "reaction_energy": 19.2, "error": 0.3, "type": "[1,2] shift of a group"}, {"product": "C/N=[NH+]/C[SiH2-]", "barrier": 56.5, "reaction_energy": 42.8, "error": 2.0, "type": "[1,3] hydrogen shift"}, {"product": "CN/N=C\\[SiH3]", "barrier": 58.2, "reaction_energy": 2.5, "error": 0.4, "type": "[1,3] hydrogen shift"}, {"product": "C=NNC[SiH3]", "barrier": 66.2, "reaction_energy": 3.3, "error": 0.3, "type": "[1,3] hydrogen shift"}]}

{"reactant": "C/N=N\\Cc1ccc(Cl)cc1", "reactions_kcal_mol": [{"product": "C=NN1CC12C=CC(Cl)=CC2", "barrier": 58.2, "reaction_energy": 35.1, "error": 0.8}, {"product": "C=NN=C.Clc1ccccc1", "barrier": 64.1, "reaction_energy": 10.7, "error": 0.8}, {"product": "CN1[C@H]2C=C3CN1[C@H]3C=C2Cl", "barrier": 76.4, "reaction_energy": 73.9, "error": 0.8}]}

{"reactant": "C/N=N/CC#N", "reactions_kcal_mol": [{"product": "CN/N=C/C#N", "barrier": 58.5, "reaction_energy": -2.8, "error": 0.4, "type": "[1,3] hydrogen shift"}, {"product": "C=N[N-]CC#[NH+]", "barrier": 62.5, "reaction_energy": 59.2, "error": 0.4, "type": "[1,6] hydrogen shift"}, {"product": "C=NNCC#N", "barrier": 67.3, "reaction_energy": 0.3, "error": 0.4, "type": "[1,3] hydrogen shift"}, {"product": "Cn1nccn1", "barrier": 76.4, "reaction_energy": -21.4, "error": 0.4}]}

{"reactant": "C/N=N\\CC(C)(C)C", "reactions_kcal_mol": [{"product": "C.CC(C)(C)[CH-][N+]#N", "barrier": 50.8, "reaction_energy": 5.5, "error": 0.6, "type": "loss of methane"}, {"product": "C=C(C)C.C=NNC", "barrier": 59.6, "reaction_energy": 17.9, "error": 0.6}, {"product": "C=[NH+][N-]CC(C)(C)C", "barrier": 60.8, "reaction_energy": 9.9, "error": 0.6, "type": "[1,2] hydrogen shift"}, {"product": "C=N/N=C/C(C)(C)C.[H][H]", "barrier": 61.4, "reaction_energy": 19.7, "error": 0.6, "type": "loss of hydrogen"}]}